Isomers by computed energy, kcal/mol (electronic energies, gas phase; best shapes found; from a machine-learned potential, ±0.7 kcal/mol)

C=CC(C)(C)C#CC(C)[SiH3] < CC([SiH3])=C=C1C(C)C1(C)C < C[C@H]([SiH3])[C@H]1[C@@]23C[C@@]12C3(C)C
0.0, 7.8, 27.2